Calculated reaction energies (gas phase, no zero-point energy; reactants and products apart; from a machine-learned potential, ±0.6 kcal/mol)

Reactions of CNC.N=CC(F)(F)F
- CN(C)C(N)C(F)(F)F: ΔE -21.9 kcal/mol  (addition)
- CN(C)NCC(F)(F)F: ΔE -1.0 kcal/mol  (addition)
- CNC.N#CC(F)(F)F.[H][H]: ΔE 27.5 kcal/mol  (loss of hydrogen)
- CN(C)C(F)(F)C=N.F: ΔE -7.6 kcal/mol